[3,3] sigmatropic shift, calculated (gas phase, no zero-point energy; closed-shell steps only; from a machine-learned potential)

(reaction energy; eV)
N=CSN(CO)C(F)=S → OC/N=C(/F)SNC=S: +0.15 ± 0.03
CN1C=CCC(=O)C1=O → C/N=C/C1CC(=C=O)O1: +2.87 ± 0.03
C=C=C(C)C1=CPCC(=C)S1 → C=C1CC(=S)CPC=C=C1C: -0.12 ± 0.03
C=C(C)COC#CC → C=C(C)CC(C)=C=O: -1.62 ± 0.01
C=COC(C)(S)C(=C)C → C/C(S)=C(/C)CCC=O: -0.77 ± 0.03
C=C=C(Cl)C(N)(F)C(=C)C → C/C(CCC#CCl)=C(/N)F: +0.27 ± 0.03